Easiest reactions found, calculated (gas phase, no zero-point energy; closed-shell steps only; ±3 kJ/mol)

product, reaction energy, barrier (kJ/mol)

Reactions of CCCC1=CNCCN1
C=CNC(C=N)CCC	50	356